Computed reactions and their energies (gas phase, no zero-point energy; reactants and products apart; closed-shell steps only)

From [N-]=[N+]=N/C=C/[N+](=O)[O-]
→ N#N.O=[N+]([O-])C1C=N1: reaction energy -1.23 ± 0.03 eV  (loss of nitrogen)
→ [N-]=[N+]=NC1C=[N+]([O-])O1: reaction energy 0.94 ± 0.02 eV  (ring closure (ring of 4))

* * *

From CN/C(C)=C(/CS)SN
→ C/N=C(\C)C(=S)CS.N: reaction energy 0.14 ± 0.03 eV  (loss of ammonia)
→ C=C(NC)C(CS)SN: reaction energy -0.03 ± 0.03 eV
→ C=C(NC)C(=C)SN.S: reaction energy 0.79 ± 0.03 eV  (loss of hydrogen sulfide)
→ CN[C@@H](C)[C@]1(SN)CS1: reaction energy 0.09 ± 0.03 eV

* * *

From O=C=NCBr.c1ccoc1
→ O=C1[C@@H]2C=C[C@@H](O2)N1CBr: reaction energy 0.03 ± 0.03 eV  ([4+2] cycloaddition)
→ BrC/N=C1/O[C@@H]2C=C[C@H]1O2: reaction energy 0.77 ± 0.03 eV  ([4+2] cycloaddition)
→ O=C(/N=C\Br)C1CC=CO1: reaction energy 0.15 ± 0.03 eV  (addition)
→ O=C(/N=C\Br)C1C=COC1: reaction energy 0.15 ± 0.03 eV  (addition)
→ BrC/N=C1/O[C@@H]2OC=C[C@H]12: reaction energy 0.62 ± 0.03 eV  ([2+2] cycloaddition)
→ O=C(NCBr)c1ccoc1: reaction energy -0.99 ± 0.03 eV  (addition)
→ O=C=N[C@@H](Br)[C@H]1C=CCO1: reaction energy -0.35 ± 0.03 eV  (addition)
→ O/C(=N/CBr)c1ccco1: reaction energy -0.39 ± 0.03 eV  (addition)

* * *

From C[O+](COc1ccccc1)[B-](F)(F)F
→ CF.FB(F)OCOc1ccccc1: reaction energy 0.75 ± 0.04 eV  (loss of fluoromethane)
→ C[O+](CC1C=CC=CC1=O)[B-](F)(F)F: reaction energy 0.41 ± 0.04 eV  ([1,3] shift of a group)
→ COC=O.FB(F)F.c1ccccc1: reaction energy 0.07 ± 0.04 eV

* * *

From CO.O=C=NC[SiH3]
→ COC(=O)NC[SiH3]: reaction energy -1.14 ± 0.02 eV  (addition)
→ CN=C=O.CO[SiH3]: reaction energy -1.07 ± 0.02 eV
→ CO/C(O)=N\C[SiH3]: reaction energy -0.28 ± 0.02 eV  (addition)
→ CO/C(O)=N/C[SiH3]: reaction energy -0.30 ± 0.02 eV
→ OC/C(O)=N\C[SiH3]: reaction energy -0.25 ± 0.02 eV  (addition)

* * *

From CCN1C=C(C)C1=O
→ CC/N=C/C(C)=C=O: reaction energy -0.35 ± 0.03 eV  (ring opening)
→ C#CC.CCN=C=O: reaction energy 0.43 ± 0.02 eV  (retro-[2+2] cycloaddition)
→ C=C.CC1C=NC1=O: reaction energy 0.87 ± 0.03 eV  (loss of ethylene)
→ C=N/C=C(/C)C(C)=O: reaction energy -0.40 ± 0.03 eV

* * *

From BrC1CCNO1.COC1=C(Cl)N1
→ Br.COC1=N[C@@]1(Cl)[C@H]1CCNO1: reaction energy -2.13 ± 0.04 eV

* * *

From B/C(C)=C/OCCC
→ BC(C)C=O.C=CC: reaction energy 0.79 ± 0.02 eV  (loss of propene)
→ BC(=C)C=O.CCC: reaction energy 0.61 ± 0.02 eV
→ BOCCC.C#CC: reaction energy 0.24 ± 0.02 eV
→ [BH2-]=C(C)C/[O+]=C/CC: reaction energy 2.80 ± 0.09 eV  ([1,3] hydrogen shift)
→ B[C@@H](C)[C@H]1CCCO1: reaction energy -0.09 ± 0.02 eV